Computed reactant, transition state and product (electronic energies, gas phase; ±0.6 kcal/mol)

C=C[C@@H](OC)P(C)[C@H](N)O → C=CC(OC)P(C)C=O.N (loss of ammonia)

Start (Å)
C 2.44 1.60 -0.02
C 1.16 1.35 -0.26
C 0.61 -0.02 -0.52
O 1.59 -0.96 -0.90
C 1.96 -0.83 -2.26
P -0.15 -0.72 1.03
C -1.21 -2.01 0.25
C -1.44 0.59 1.34
N -2.44 0.21 2.33
O -2.11 0.92 0.13
H 2.79 2.61 0.18
H 3.17 0.80 -0.01
H 0.43 2.16 -0.27
H -0.18 0.04 -1.29
H 2.70 -1.60 -2.46
H 1.09 -0.99 -2.91
H 2.38 0.15 -2.47
H -1.91 -1.58 -0.47
H -1.74 -2.58 1.00
H -0.54 -2.70 -0.27
H -0.92 1.46 1.74
H -2.06 0.26 3.26
H -2.76 -0.74 2.17
H -2.91 1.37 0.40

Saddle point (Å), 39 kcal/mol above the start
C 2.55 1.52 0.02
C 1.26 1.31 -0.22
C 0.66 -0.03 -0.51
O 1.61 -1.00 -0.92
C 1.97 -0.85 -2.28
P -0.14 -0.76 1.00
C -1.27 -1.93 0.15
C -1.35 0.67 1.22
N -2.53 0.24 2.13
O -2.10 1.05 0.16
H 2.93 2.51 0.24
H 3.25 0.69 0.01
H 0.55 2.14 -0.20
H -0.13 0.08 -1.26
H 2.71 -1.62 -2.50
H 1.10 -0.98 -2.93
H 2.41 0.13 -2.47
H -1.96 -1.39 -0.50
H -1.82 -2.54 0.86
H -0.65 -2.60 -0.45
H -0.83 1.48 1.75
H -2.65 0.78 2.98
H -2.60 -0.75 2.32
H -3.03 0.64 1.13

Product (Å), +7 kcal/mol from the start
C 2.76 1.71 -0.03
C 1.54 1.57 -0.53
C 0.88 0.24 -0.75
O 1.79 -0.84 -0.87
C 2.42 -0.88 -2.14
P -0.19 -0.26 0.70
C -1.30 -1.49 -0.08
C -1.30 1.21 0.74
N -3.43 -1.24 2.67
O -2.51 1.14 0.78
H 3.19 2.69 0.12
H 3.36 0.84 0.23
H 0.95 2.44 -0.78
H 0.25 0.28 -1.65
H 3.08 -1.74 -2.13
H 1.68 -1.00 -2.93
H 3.00 0.03 -2.33
H -1.90 -1.05 -0.88
H -1.96 -1.89 0.69
H -0.68 -2.29 -0.47
H -0.80 2.19 0.84
H -2.98 -0.89 3.51
H -4.36 -1.54 2.95
H -3.53 -0.46 2.04

Changing bonds at start, saddle and product (Å; atoms numbered as listed): C8–N9 1.45, 1.55, 3.77; O10–H24 0.96, 1.40, 2.28; N9–H24 2.30, 1.18, 1.01


CPC(N)C/C=C/Cl → C/P=C/C/C=C/Cl.N (loss of ammonia)

Start (Å)
C -1.30 -1.49 1.25
P 0.54 -1.35 1.22
C 0.84 -0.60 -0.47
N 2.08 -1.17 -0.98
C 0.86 0.94 -0.42
C -0.38 1.54 0.17
C -1.31 2.12 -0.58
Cl -2.77 2.77 0.10
H -1.76 -0.52 1.42
H -1.58 -2.14 2.08
H -1.70 -1.91 0.33
H 0.79 -2.67 0.81
H 0.03 -0.92 -1.13
H 2.31 -0.76 -1.88
H 2.85 -0.94 -0.36
H 1.72 1.24 0.19
H 1.02 1.31 -1.43
H -0.52 1.48 1.24
H -1.25 2.24 -1.65

Saddle point (Å), 48 kcal/mol above the start
C -1.38 -2.04 1.09
P 0.32 -1.34 1.38
C 0.56 -0.47 -0.28
N 1.72 -1.30 -0.81
C 0.89 1.02 -0.27
C -0.28 1.79 0.27
C -0.96 2.66 -0.46
Cl -2.32 3.52 0.15
H -2.14 -1.26 1.15
H -1.58 -2.75 1.89
H -1.48 -2.57 0.14
H 1.48 -2.10 0.05
H -0.29 -0.66 -0.94
H 1.69 -1.53 -1.80
H 2.61 -0.85 -0.60
H 1.75 1.18 0.38
H 1.14 1.38 -1.27
H -0.57 1.57 1.29
H -0.71 2.91 -1.48

Product (Å), +8 kcal/mol from the start
C -0.74 -2.72 1.65
P 0.42 -1.29 1.80
C -0.12 -0.25 0.61
N 1.58 -0.98 -2.30
C 0.52 1.08 0.33
C -0.47 2.20 0.48
C -0.84 2.96 -0.55
Cl -2.00 4.23 -0.39
H -1.54 -2.52 0.93
H -1.17 -2.94 2.62
H -0.18 -3.60 1.33
H 0.84 -1.60 -2.01
H -0.98 -0.49 -0.01
H 1.93 -1.32 -3.18
H 2.33 -1.10 -1.62
H 1.36 1.23 1.00
H 0.91 1.07 -0.69
H -0.91 2.36 1.45
H -0.45 2.84 -1.55

Changing bonds at start, saddle and product (Å; atoms numbered as listed): P2–H12 1.41, 1.92, 3.84; C3–N4 1.46, 1.52, 3.45; N4–H12 2.67, 1.20, 1.01